Loss of acetaldehyde: 12 computed examples (gas phase, no zero-point energy; closed-shell steps only)

(barrier; kJ/mol)
- C=COC(O)CCS → CC=O.O=CCCS: 142 ± 2
- CCC(=C=C=CF)C(C)O → CC=O.CCC#C/C=C/F: 164 ± 3
- CCC(=C=C(C)Cl)C(C)O → CC=O.CCC#CC(C)Cl: 192 ± 3
- C=COC(O)CCS → CC=O.O/C=C/CS: 194 ± 2
- CCC(=C=C(C)Cl)C(C)O → CC=O.CCC=C=C(C)Cl: 311 ± 9
- C[C@@H](O)N(N)[C@@H](C)S → CC(S)NN.CC=O: 312 ± 2
- CCOCOC(N)(F)CN → CC=O.COC(N)(F)CN: 330 ± 3
- C/C=C(\O)SC(C)OC → C/C=C(\O)SC.CC=O: 337 ± 3
- CC(O)/C(=C/F)OP → CC=O.F/C=C\OP: 361 ± 2
- CCOC[C@@H](C)[C@H](C)N → CC(C)C(C)N.CC=O: 368 ± 3
- CCOC1=NCSN(C)C1 → CC=O.CN1CC=NCS1: 390 ± 3
- C[C@@H](O)[C@@H]1C[C@H](F)CO1 → CC=O.FC1CCOC1: 404 ± 3